Computed reactant, transition state and product (electronic energies, gas phase; machine-learned potential, ±2 kJ/mol)

N#[N+]CCCl → C1C[Cl+]1.N#N (loss of nitrogen)

Reactant (Å):
C -0.1 0.5 0.4
N -0.3 1.2 -0.9
N -0.4 1.7 -1.9
C 0.1 -1.0 0.1
Cl 0.4 -1.7 1.7
H 0.8 1.0 0.8
H -1.0 0.7 0.9
H -0.7 -1.4 -0.4
H 1.0 -1.1 -0.5

Transition state (Å), 19 kJ/mol above it:
C -0.1 0.4 0.5
N -0.3 1.4 -1.0
N -0.5 2.0 -2.0
C 0.2 -1.0 0.1
Cl 0.4 -1.6 1.8
H 0.8 0.9 0.9
H -1.0 0.6 1.0
H -0.7 -1.5 -0.4
H 1.1 -1.2 -0.5

Product (Å), at -29 kJ/mol:
C 0.0 0.1 0.9
N -0.4 1.6 -1.6
N -0.6 2.3 -2.5
C 0.2 -1.1 0.1
Cl 0.3 -1.4 1.9
H 0.9 0.8 1.0
H -1.0 0.5 1.2
H -0.7 -1.6 -0.3
H 1.1 -1.2 -0.4

Changing bonds at start, saddle and product (Å; atoms numbered as listed): C1–N2 1.50, 1.89, 2.97; C1–Cl5 2.60, 2.33, 1.87


CC1(N=C=O)CCO1 → C=C1CCO1.N#CO

Reactant (Å):
C 1.7 0.1 0.3
C 0.2 -0.1 0.1
N -0.1 -1.4 0.6
C -0.2 -2.5 -0.0
O -0.4 -3.5 -0.5
C -0.8 0.9 0.6
C -1.2 1.0 -0.9
O -0.1 0.0 -1.2
H 2.0 0.0 1.4
H 2.3 -0.6 -0.2
H 2.0 1.1 0.0
H -0.3 1.9 0.9
H -1.5 0.6 1.3
H -1.1 1.9 -1.4
H -2.2 0.5 -1.1

Transition state (Å), 196 kJ/mol above it:
C 1.7 -0.4 0.2
C 0.6 0.4 -0.2
N -1.7 -1.5 0.4
C -0.7 -2.1 0.6
O 0.4 -2.6 0.8
C -0.4 1.3 0.4
C -1.1 1.1 -1.0
O 0.1 0.4 -1.5
H 1.1 -1.5 0.5
H 2.4 -0.7 -0.6
H 2.2 -0.0 1.1
H -0.0 2.2 0.6
H -1.0 0.9 1.2
H -1.2 2.0 -1.6
H -1.9 0.5 -1.0

Product (Å), at +146 kJ/mol:
C 1.9 -0.1 0.2
C 0.8 0.4 -0.2
N -2.1 -1.7 0.4
C -1.0 -2.1 0.5
O 0.2 -2.5 0.7
C -0.3 1.3 0.4
C -1.0 1.1 -1.0
O 0.2 0.4 -1.4
H 0.8 -1.8 0.5
H 2.5 -0.7 -0.6
H 2.3 0.0 1.2
H -0.0 2.3 0.6
H -0.9 0.8 1.2
H -1.1 2.0 -1.6
H -1.9 0.5 -1.0

Changing bonds at start, saddle and product (Å; atoms numbered as listed): C1–H9 1.09, 1.27, 2.02; C2–N3 1.45, 3.03, 3.59; O5–H9 4.64, 1.37, 0.99